Calculated reactions, lowest barriers found (gas phase, no zero-point energy; products apart; from a machine-learned potential)

**CC1=C[C@@](C)(O)C[C@@H](Cl)C1**
* CC1=CC(C)(O)CC=C1.Cl, Ea = 50.4 ± 0.7 kcal/mol   reaction energy 17.7 ± 0.7 kcal/mol
* C=C1C=C(C)CC(Cl)C1.O, Ea = 68.2 ± 0.7 kcal/mol   reaction energy 12.1 ± 0.7 kcal/mol
* C[C@H]1C[C@H](Cl)C[C@]2(C)O[C@H]12, Ea = 76.3 ± 0.7 kcal/mol   reaction energy 12.8 ± 0.7 kcal/mol
* C.CC1=CC(Cl)CC(O)=C1, Ea = 78.1 ± 0.7 kcal/mol   reaction energy 16.9 ± 0.7 kcal/mol
* CC1=C=C(C)CC(Cl)C1.O, Ea = 84.8 ± 0.7 kcal/mol   reaction energy 54.4 ± 0.7 kcal/mol
* C.CC1=CC(=O)CC(Cl)C1, Ea = 87.7 ± 0.7 kcal/mol   reaction energy 6.4 ± 0.7 kcal/mol
* CC(=O)/C=C(/C)CC(C)Cl, Ea = 91.0 ± 0.7 kcal/mol   reaction energy 6.0 ± 0.7 kcal/mol
**C=C1N[C@@H](F)O[C@H]1F**
* C=C1N=COC1F.F, Ea = 42.2 ± 0.6 kcal/mol   reaction energy 9.9 ± 0.6 kcal/mol
* C=C(/N=C\F)C(O)F, Ea = 67.2 ± 0.6 kcal/mol   reaction energy 11.8 ± 0.6 kcal/mol
**FOC1OCCO1**
* OC1(F)OCCO1, Ea = 34.6 ± 0.6 kcal/mol   reaction energy -90.7 ± 0.5 kcal/mol
* FC1OCCOO1, Ea = 41.4 ± 0.6 kcal/mol   reaction energy -22.4 ± 0.5 kcal/mol
* F.O=C1OCCO1, Ea = 48.4 ± 2.1 kcal/mol   reaction energy -93.7 ± 0.5 kcal/mol
* O=COCCOF, Ea = 69.1 ± 0.5 kcal/mol   reaction energy -8.1 ± 0.5 kcal/mol
* CC=O.O=COF, Ea = 87.0 ± 0.5 kcal/mol   reaction energy 4.1 ± 0.5 kcal/mol